Calculated reactions, lowest barriers found (gas phase, no zero-point energy; reactants and products apart; closed-shell steps only; from a machine-learned potential)

**CC(N)(N)C(C)(O)O**
* CC(=O)C(C)(N)N.O, activation energy 43.8 ± 0.6 kcal/mol   ΔE 12.8 ± 0.6 kcal/mol
* CC(=N)C(C)(O)O.N, activation energy 52.5 ± 0.6 kcal/mol   ΔE 14.6 ± 0.6 kcal/mol

**CB1SC1C=O.O=CC(=S)CCl**
* CB1S[C@H]1[C@H](O)SC(=C=O)CCl, activation energy 33.5 ± 0.8 kcal/mol   ΔE -15.1 ± 0.8 kcal/mol

**CN/N=C1\CN=CC1(C)O**
* CN/N=C1\C=NC=C1C.O, activation energy 69.7 ± 0.7 kcal/mol   ΔE 7.8 ± 0.7 kcal/mol
* CN/N=C1\CN[C@H]2O[C@@]12C, activation energy 70.5 ± 0.7 kcal/mol   ΔE 12.3 ± 0.7 kcal/mol

**C/N=C/C1=CC1.CSN=C(C)C**
* C/N=C/[C@]12C[C@H]1C(C)(C)N2SC, activation energy 28.4 ± 2.2 kcal/mol   ΔE -33.1 ± 0.8 kcal/mol